Calculated reactions, lowest barriers found (gas phase, electronic energies; relative to separate molecules; from a machine-learned potential, ±0.8 kcal/mol)

# C=CCC(Cl)Cl.O=CCP1SS1

| product | reaction energy (kcal/mol) | barrier (kcal/mol) |
|---|---|---|
| OC(C/C=C\C(Cl)Cl)CP1SS1 | -15 | 33 |
| CC(CC(Cl)Cl)O/C=C\P1SS1 | -13 | 35 |
| ClC(Cl)CCCO/C=C\P1SS1 | -11 | 37 |
| ClC(Cl)/C=C/COCCP1SS1 | -4 | 43 |